Reactions found by calculation (electronic energies, gas phase; relative to separate molecules; from a machine-learned potential, ±0.9 kcal/mol)

reactant: FC[C:2]1=[CH:1]C1.c1cc[cH:4]c([OH:3])c1
product: FC[C:2]1([CH:4]2C=CC=CC2=[O:3])C[CH2:1]1
bonds: broken O3–H5; formed C1–H5, C2–C4
reaction energy: -32 kcal/mol
barrier: 24 kcal/mol

reactant: FCC1=[CH:1][CH2:2]1.Oc1ccc[cH:3][cH:4]1
product: OC1=CC=C[C@@H:3]([C@@H:1]2C(CF)=[CH:2]2)[CH2:4]1
bonds: broken C2–H5; formed C1–C3, H5–C4
reaction energy: 7 kcal/mol
barrier: 47 kcal/mol

reactant: CP(C)[C:2]1=[CH:1]C1.c1cc[cH:4]c([OH:3])c1
product: CP(C)[C@@H:2]1C[C@H:1]1[C@@H:4]1C=CC=CC1=[O:3]
bonds: broken O3–H5; formed C1–C4, C2–H5
reaction energy: -28 kcal/mol
barrier: 27 kcal/mol

reactant: CP(C)C1=[CH:1][CH2:2]1.Oc1ccc[cH:3][cH:4]1
product: CP(C)C1=[CH:2][C@H:1]1[C@@H:4]1C(O)=CC=C[CH2:3]1
bonds: broken C2–H5; formed C1–C4, H5–C3
reaction energy: 7 kcal/mol
barrier: 42 kcal/mol

reactant: CP(C)[C:2]1=[CH:1]C1.c1ccc([OH:3])cc1
product: CP(C)[C@H:2]1C[C@@H:1]1[O:3]c1ccccc1
bonds: broken O3–H4; formed C1–O3, C2–H4
reaction energy: -37 kcal/mol
barrier: 44 kcal/mol

reactant: CP(C)[C:1]1=C[CH2:2]1.Oc1ccc[cH:3][cH:4]1
product: CP(C)[C:1]1([CH:4]2C(O)=CC=C[CH2:3]2)C=[CH:2]1
bonds: broken C2–H5; formed C1–C4, H5–C3
reaction energy: 13 kcal/mol
barrier: 48 kcal/mol

reactant: CP(C1=CC1)[CH3:1].Oc1c[cH:2]cc[cH:3]1
product: CP(C1=CC1)[CH2:1][CH:3]1C=C[CH2:2]C=C1O
bonds: broken C1–H4; formed C1–C3, H4–C2
reaction energy: 11 kcal/mol
barrier: 81 kcal/mol

reactant: FC(F)[C:2]1=[CH:1]C1.O[c:3]1cc[cH:4]cc1
product: O[C@@:3]12C=C[C@@H:4](C=C1)[C@:2]1(C(F)F)C[C@@H:1]12
bonds: formed C1–C3, C2–C4
reaction energy: -23 kcal/mol
barrier: 21 kcal/mol

reactant: N#CC[C:2]1=[CH:1]C1.c1cc[cH:4]c([OH:3])c1
product: N#CC[C:2]1([CH:4]2C=CC=CC2=[O:3])C[CH2:1]1
bonds: broken O3–H5; formed C1–H5, C2–C4
reaction energy: -32 kcal/mol
barrier: 24 kcal/mol

reactant: C1=C(C[C:1]#[N:2])C1.c1cc[cH:4]c([OH:3])c1
product: C1=CC(=[O:3])[CH:4]([C:1](CC2=CC2)=[NH:2])C=C1
bonds: broken O3–H5; formed C1–C4, N2–H5
reaction energy: 11 kcal/mol
barrier: 33 kcal/mol

reactant: N#CCC1=[CH:1][CH2:2]1.Oc1ccc[cH:3][cH:4]1
product: N#CCC1=[CH:2][C@@H:1]1[C@@H:3]1C=CC=C(O)[CH2:4]1
bonds: broken C2–H5; formed C1–C3, H5–C4
reaction energy: 7 kcal/mol
barrier: 48 kcal/mol

reactant: Cl[C:2]1=[CH:1]C1.O[c:3]1cc[cH:4]cc1
product: O[C@@:3]12C=C[C@@H:4](C=C1)[C@@:2]1(Cl)C[C@H:1]12
bonds: formed C1–C3, C2–C4
reaction energy: -20 kcal/mol
barrier: 23 kcal/mol

reactant: Cl[C:2]1=[CH:1]C1.c1cc[cH:4]c([OH:3])c1
product: Cl[C:2]1([CH:4]2C=CC=CC2=[O:3])C[CH2:1]1
bonds: broken O3–H5; formed C1–H5, C2–C4
reaction energy: -33 kcal/mol
barrier: 24 kcal/mol

reactant: Cl[C:2]1=[CH:1]C1.c1cc[cH:4]c([OH:3])c1
product: Cl[C@@H:2]1C[C@H:1]1[C@@H:4]1C=CC=CC1=[O:3]
bonds: broken O3–H5; formed C1–C4, C2–H5
reaction energy: -32 kcal/mol
barrier: 25 kcal/mol

reactant: ClC1=[CH:1]C1.O[c:2]1cc[cH:3]cc1
product: O[C@@H:2]1C=C[C@@H:3]([C:1]2=C(Cl)C2)C=C1
bonds: broken C1–H4; formed C1–C3, H4–C2
reaction energy: 12 kcal/mol
barrier: 53 kcal/mol

reactant: C#CC[C:2]1=[CH:1]C1.c1cc[cH:4]c([OH:3])c1
product: C#CC[C:2]1([CH:4]2C=CC=CC2=[O:3])C[CH2:1]1
bonds: broken O3–H5; formed C1–H5, C2–C4
reaction energy: -31 kcal/mol
barrier: 24 kcal/mol

reactant: C#CC[C:2]1=[CH:1]C1.Oc1c[cH:3]cc[cH:4]1
product: C#CC[C@@:2]12C[C@@H:1]1[C@@H:4]1C=C[C@H:3]2C=C1O
bonds: formed C1–C4, C2–C3
reaction energy: -21 kcal/mol
barrier: 24 kcal/mol

reactant: C1=C(C[C:1]#[CH:2])C1.Oc1c[cH:4]cc[cH:3]1
product: OC1=C[C@H:4]2C=C[C@@H:3]1[C:1](CC1=CC1)=[CH:2]2
bonds: formed C1–C3, C2–C4
reaction energy: -6 kcal/mol
barrier: 40 kcal/mol

reactant: C#CC[C:1]1=C[CH2:2]1.O[c:3]1cccc[cH:4]1
product: C#CC[C:1]1([C@H:4]2C=CC=C[C@@H:3]2O)C=[CH:2]1
bonds: broken C2–H5; formed C1–C4, H5–C3
reaction energy: 13 kcal/mol
barrier: 49 kcal/mol